Isomers by computed energy, kcal/mol (gas phase, electronic energies; best shapes found; from a machine-learned potential)

isomer,energy
CC(=O)[C@@H](CN)[C@H](C)Cl,0.0
C[C@H](O)/C(=C\N)[C@H](C)Cl,9.2 ± 0.6
C=C[C@](O)(CN)[C@H](C)Cl,13.9 ± 0.6
C/C(Cl)=C(\CN)C(C)O,16.4 ± 0.6
C[C@H](Cl)[C@]1(CN)O[C@H]1C,23.6 ± 0.6

isomer,energy
[NH2+]=C1CC(O)O[BH2-]O1,0.0
BOC(N)CC(=O)O,4.4 ± 0.6
[BH3-]OC(=[NH2+])CC(=O)O,16.7 ± 0.6
[NH2+]=C1CC(O)(O)[BH2-]O1,19.1 ± 0.6
[BH3-]OC(=[NH2+])C=C(O)O,26.9 ± 0.6
[BH3-]OC1=[NH+]C(O)(O)C1,50.2 ± 0.6

isomer,energy
C=C1B/C(=C\N)C(O)C=C1,0.0
C=C1B[C@H](C=N)[C@@H](O)C=C1,11.1 ± 0.7
C=C(B/C=C\N)/C=C\C=O,12.8 ± 0.7
C[C@]12B/C(=C\N)[C@H](C=C1)O2,16.4 ± 0.7

isomer,energy
CC(=O)/C=C(/O)CO,0.0
C/C(O)=C\C(=O)CO,0.2 ± 0.3
C/C(O)=C/C1(O)CO1,19.1 ± 0.3
CC(O)=C=C(O)CO,30.4 ± 0.3
CC(O)C1=C(O)CO1,38.5 ± 0.3

isomer,energy
BOCNC(=N)N=C,0.0
BCN1OCN=C1N,57.4 ± 0.6
BCN1OCNC1=N,61.2 ± 0.6
BCN(C#N)OCN,73.8 ± 0.6
BCN(O)C(=N)N=C,75.8 ± 0.6

isomer,energy
CC1=CN(O)CC=NC1,0.0
C[C@H]1CN=CCN2O[C@H]12,6.2 ± 0.6
CC1=CN([O-])CC=[NH+]C1,25.8 ± 2.1

isomer,energy
C1CP2CNC1CO2,0.0
NCP1CC=CCO1,11.0 ± 0.6
O=CC1CCPCN1,15.5 ± 0.6
OCC1CCP=CN1,15.8 ± 0.6
[CH-]1OP2CCC1[NH2+]C2,71.2 ± 0.6
C=CP1C[NH2+][CH-]CO1,79.8 ± 0.6

isomer,energy
CC(N)C(=S)C1=CCC=CC1,0.0
C[C@H](N)C(=S)C1=CC[C@H]2C[C@@H]12,10.2 ± 0.8
C[C@H](N)C(=S)C1=CC[C@@H]2C[C@H]12,10.3 ± 0.8

isomer,energy
CO/C(=C\CBr)C(C)C,0.0
CCC/C(=C/CBr)OC,0.1 ± 0.6
C/C=C/C(CCBr)OC,0.9 ± 0.6
CO[C@]1(CCBr)C[C@H]1C,8.3 ± 0.6

isomer,energy
BN(C)CB(N)OCO,0.0
CN(BOCO)CBN,3.7 ± 0.7
CBN(CBN)OCO,62.4 ± 0.6
C[N+](C)([BH2-]B=N)OCO,101.2 ± 0.6
C[N+]1(OCO)[BH2-]B(N)C1,104.6 ± 0.6